Computed activation energies (gas phase, no zero-point energy; closed-shell steps only)

**Fc1ccc(Oc2ccccc2)o1**
→ F[C@@H]1C=C[C@]2(OC3=CC=CC=C32)O1: Ea = 74 ± 1 kcal/mol

---

**Fc1ccco1**
→ O=C(F)C1C=C1: Ea = 70 ± 2 kcal/mol
→ C=C=CC(=O)F: Ea = 73 ± 1 kcal/mol
→ O=CC=C=CF: Ea = 97 ± 1 kcal/mol
→ F/C=C1/C=CO1: Ea = 163 ± 1 kcal/mol

---

**C[Si](C)(C)c1ccc(C=O)o1**
→ C[Si](C)(C)c1cccc(=O)o1: Ea = 77 ± 1 kcal/mol
→ C[Si]1(C)C[C@@]12C=C[C@@H](C=O)O2: Ea = 85 ± 1 kcal/mol
→ C[Si](C)(C)C1C=CC(=C=O)O1: Ea = 86 ± 1 kcal/mol
→ C[Si](C)(C)C(=O)/C=C\C=C=O: Ea = 86 ± 1 kcal/mol
→ C.C=[Si](C)c1ccc(C=O)o1: Ea = 95 ± 1 kcal/mol
→ C[Si](C)(C)C(=O)C=C=CC=O: Ea = 99 ± 1 kcal/mol
→ C[Si](C)=C1C=CC(C)(C=O)O1: Ea = 107 ± 1 kcal/mol
→ C[Si]1(C)CC2(C=O)C=C[CH-][O+]21: Ea = 131 ± 1 kcal/mol

---

**COP(=O)(OC)c1ccc([N+](=O)[O-])o1**
→ COP([O-])(OC)=C1C=C=C([N+](=O)O)O1: Ea = 60 ± 1 kcal/mol
→ COP(=O)(OC)c1ccc(ON=O)o1: Ea = 62 ± 2 kcal/mol

---

**COCc1ccc(OC(C)=O)o1**
→ COC/C(=C/C=C=O)OC(C)=O: Ea = 57 ± 1 kcal/mol
→ CO/C=C\C=C/C(=O)OC(C)=O: Ea = 69 ± 1 kcal/mol
→ C.CC(=O)Oc1ccc(C=O)o1: Ea = 90 ± 2 kcal/mol

---

**Nc1ccc(-c2ccco2)o1**
→ N=C1CC=C(c2ccco2)O1: Ea = 78 ± 1 kcal/mol

---

**FC(F)(F)c1ccc(Oc2ccccc2)o1**
→ O=C=C/C=C(\Oc1ccccc1)C(F)(F)F: Ea = 77 ± 1 kcal/mol

---

**C=Cc1ccc([SiH3])o1**
→ C=CC1=CC=C[SiH2]O1: Ea = 81 ± 1 kcal/mol
→ C=CC(=O)C=C=C[SiH3]: Ea = 86 ± 1 kcal/mol
→ C=CC(=O)CC#C[SiH3]: Ea = 94 ± 1 kcal/mol
→ C=CC=C=CC(=O)[SiH3]: Ea = 98 ± 1 kcal/mol
→ [SiH3]C1C=CC2(C=C2)O1: Ea = 106 ± 1 kcal/mol

---

**COCc1ccc(P(C)C)o1**
→ C=C1CC=C(P(C)C)O1.C=O: Ea = 58 ± 1 kcal/mol
→ COC[C@@H]1C=C[C@@]2(CP2C)O1: Ea = 78 ± 1 kcal/mol
→ CP(C)C1C=CC2(COC2)O1: Ea = 81 ± 1 kcal/mol
→ C.CP(C)c1ccc(C=O)o1: Ea = 90 ± 2 kcal/mol